Lowest calculated barriers found (gas phase, no zero-point energy; relative to the pair in contact; products in contact; machine-learned potential, ±0.6 kcal/mol)

C=[NH2+].Cl[SiH2]c1ccco1
→ NCC1C=CC([SiH2]Cl)=[O+]1: ΔE = +3 kcal/mol, barrier 6 kcal/mol

C=[O+]C.CC#C[SiH2]Cl
→ COC[C+](C)/C=[SiH]/Cl: ΔE = -26 kcal/mol, barrier 13 kcal/mol
→ C/[O+]=C/C(C)=C/[SiH2]Cl: ΔE = -37 kcal/mol, barrier 14 kcal/mol
→ C=[O+]C[SiH](Cl)C#CC.[H][H]: ΔE = +12 kcal/mol, barrier 77 kcal/mol

C=[O+]C.N#Cc1ccc([SiH2]Cl)cc1
→ C=O.C[N+]#Cc1ccc([SiH2]Cl)cc1: ΔE = -20 kcal/mol, barrier 9 kcal/mol